Lowest calculated barriers found (electronic energies, gas phase; reactants and products apart; closed-shell steps only; from a machine-learned potential)

{"reactant": "CC[C@]1(F)[C@H](Br)N1O", "reactions_kcal_mol": [{"product": "CCC(F)(CBr)N=O", "barrier": 48.1, "reaction_energy": -10.1, "error": 2.1}, {"product": "CC/C(=N/O)C(F)Br", "barrier": 51.8, "reaction_energy": -22.9, "error": 2.1}, {"product": "CCC1(F)N=C1Br.O", "barrier": 63.4, "reaction_energy": -18.0, "error": 0.6, "type": "loss of water"}, {"product": "CC/C([C]Br)=N\\O.F", "barrier": 70.5, "reaction_energy": 48.3, "error": 0.6, "type": "loss of hydrogen fluoride"}]}
{"reactant": "C/C=N/C(C=N)=N\\C", "reactions_kcal_mol": [{"product": "C=N/C(C=N)=N\\CC", "barrier": 33.7, "reaction_energy": 5.2, "error": 0.6, "type": "[1,5] hydrogen shift"}, {"product": "CC/N=C(\\C#N)NC", "barrier": 64.6, "reaction_energy": -14.3, "error": 0.6}, {"product": "C=CN/C(C=N)=N\\C", "barrier": 70.6, "reaction_energy": 0.8, "error": 0.6, "type": "[1,3] hydrogen shift"}, {"product": "C=[NH+][C-](C=N)/N=C/C", "barrier": 73.0, "reaction_energy": 19.3, "error": 0.6, "type": "[1,2] hydrogen shift"}, {"product": "C/N=C1/C=NC(C)N1", "barrier": 80.2, "reaction_energy": -18.5, "error": 0.6}]}
{"reactant": "NNCCN=S.S=CCC1=CN1", "reactions_kcal_mol": [{"product": "NNCCN(S)C1(CC=S)C=N1", "barrier": 7.3, "reaction_energy": -62.5, "error": 2.2, "type": "addition"}]}
{"reactant": "CNCC(=O)CNOC", "reactions_kcal_mol": [{"product": "CNCC(=O)C=N.CO", "barrier": 51.3, "reaction_energy": -18.0, "error": 0.6, "type": "loss of methanol"}, {"product": "CN/C=C(/O)CNOC", "barrier": 70.0, "reaction_energy": 10.7, "error": 0.6, "type": "[1,3] hydrogen shift"}, {"product": "CNC1NCC1=O.CO", "barrier": 71.0, "reaction_energy": -9.4, "error": 2.1, "type": "loss of methanol"}]}
{"reactant": "C1=NC2=C(C1)S2.ClC1(Cl)CCO1", "reactions_kcal_mol": [{"product": "ClC1(Cl)C[C@H]([C@@]23CCN=C2S3)O1", "barrier": 47.7, "reaction_energy": -52.2, "error": 0.9, "type": "addition"}, {"product": "ClC1(Cl)OC[C@H]1[C@]12CCN=C1S2", "barrier": 48.5, "reaction_energy": -48.5, "error": 0.8, "type": "addition"}]}
{"reactant": "C/C=C/Cl.CCNP(C)O", "reactions_kcal_mol": [{"product": "CCC(Cl)N(CC)P(C)O", "barrier": 65.0, "reaction_energy": -23.7, "error": 0.7, "type": "addition"}]}
{"reactant": "CC(C)=C(C)OC#CN(C)C", "reactions_kcal_mol": [{"product": "C=C=C(C)C.CN(C)C=C=O", "barrier": 44.3, "reaction_energy": 1.7, "error": 0.8}, {"product": "C=[N+](C)/[C-]=C/OC(C)=C(C)C", "barrier": 47.3, "reaction_energy": 14.4, "error": 0.8, "type": "[1,4] hydrogen shift"}]}
{"reactant": "O=C1N=C(O)BNS1", "reactions_kcal_mol": [{"product": "O=C1BNSC(=O)N1", "barrier": 31.8, "reaction_energy": -9.3, "error": 0.6, "type": "[1,3] hydrogen shift"}, {"product": "BNSC(=O)N=C=O", "barrier": 86.0, "reaction_energy": 7.9, "error": 0.6}, {"product": "Oc1[bH-]n[s+]c(O)n1", "barrier": 87.9, "reaction_energy": 16.8, "error": 0.6, "type": "[1,4] hydrogen shift"}, {"product": "NB1SC(=O)N=C1O", "barrier": 95.0, "reaction_energy": -41.3, "error": 0.6}]}
{"reactant": "C=C(C)C(C)(CP)OCC", "reactions_kcal_mol": [{"product": "C=P.CCOC(C)=C(C)C", "barrier": 45.2, "reaction_energy": 22.5, "error": 0.7}, {"product": "CC(C)=C(C)CP.CC=O", "barrier": 46.2, "reaction_energy": 3.3, "error": 0.7, "type": "loss of acetaldehyde"}, {"product": "C=C(C)/C(C)=C/P.CCO", "barrier": 64.6, "reaction_energy": 12.0, "error": 0.7, "type": "loss of ethanol"}, {"product": "C=C(C)C(=C)CP.CCO", "barrier": 68.7, "reaction_energy": 13.5, "error": 0.7, "type": "loss of ethanol"}, {"product": "C=C.C=C(C)C(C)(O)CP", "barrier": 69.2, "reaction_energy": 15.1, "error": 0.7, "type": "loss of ethylene"}, {"product": "CCO[C@]1(C)CPC[C@H]1C", "barrier": 79.9, "reaction_energy": -22.8, "error": 0.7}, {"product": "C=C(C)C(=C)OCC.CP", "barrier": 98.8, "reaction_energy": 15.1, "error": 2.1}, {"product": "C=CC.CCO/C(C)=C/P", "barrier": 103.9, "reaction_energy": 16.9, "error": 0.7, "type": "loss of propene"}]}
{"reactant": "CC(CCCl)NC#CCl", "reactions_kcal_mol": [{"product": "C=CCCCl.N=C=CCl", "barrier": 47.5, "reaction_energy": 7.4, "error": 0.6}, {"product": "C/C=C/CCl.N=C=CCl", "barrier": 48.2, "reaction_energy": 5.5, "error": 0.6}, {"product": "C/C=C\\CCl.N=C=CCl", "barrier": 48.3, "reaction_energy": 6.8, "error": 0.6}, {"product": "C=CC(C)NC#CCl.Cl", "barrier": 63.1, "reaction_energy": 20.3, "error": 0.6, "type": "loss of hydrogen chloride"}, {"product": "CC(CCCl)N=C=CCl", "barrier": 79.2, "reaction_energy": -17.2, "error": 0.6}, {"product": "C/C=N\\C#CCl.CCCl", "barrier": 98.7, "reaction_energy": 18.0, "error": 0.6}, {"product": "C.ClC#C/N=C\\CCCl", "barrier": 101.5, "reaction_energy": 17.7, "error": 0.6, "type": "loss of methane"}]}
{"reactant": "N[C@H]1CN[C@H](F)O1", "reactions_kcal_mol": [{"product": "F.NC1CN=CO1", "barrier": 34.7, "reaction_energy": 12.3, "error": 0.5, "type": "loss of hydrogen fluoride"}, {"product": "F.N[C]CNC=O", "barrier": 39.7, "reaction_energy": 42.5, "error": 0.5, "type": "loss of hydrogen fluoride"}, {"product": "N=CCNC(O)F", "barrier": 50.4, "reaction_energy": 9.5, "error": 0.5}, {"product": "NC(O)C/N=C/F", "barrier": 66.9, "reaction_energy": 11.9, "error": 0.5}, {"product": "FC1NC=CO1.N", "barrier": 75.9, "reaction_energy": 21.0, "error": 0.5, "type": "loss of ammonia"}]}
{"reactant": "B1C2=C1SC2.O=C=C1OC1=S", "reactions_kcal_mol": [{"product": "O=C1C2=C(BC13OC3=S)CS2", "barrier": 3.1, "reaction_energy": -97.2, "error": 0.8}]}